Loss of hydrogen cyanide, calculated (electronic energies, gas phase; products apart; closed-shell steps only; machine-learned potential, ±3 kJ/mol)

reaction energy in kJ/mol
N=CN1CC[C@@H]2CC[C@H]1C2>>C#N.C1C[C@@H]2CC[C@@H](C2)N1  70
N#CC(=O)CCC(=O)S>>C#N.O=C1CCC(=O)S1  -12
C/N=C(/C)N(C=N)/C=N/O>>C#N.C/N=C(C)\N=C\NO  67
CO[C@@H](C)[C@H](C)C=N>>C#N.CCC(C)OC  38
CNC(=C=C=O)NC=N>>C#N.CNC(=N)C=C=O  50
C=NC/N=N\CO>>C#N.C=NNCO  -45
CNC(=C=C=O)NC=N>>C#N.CNC(N)=C=C=O  75
C=NC(=O)C#CNN>>C#N.NNC=C=C=O  -27
CC(C)(C=N)CO>>C#N.CC(C)CO  56